Calculated reactions, lowest barriers found (gas phase, no zero-point energy; reactants and products apart; closed-shell steps only; machine-learned potential)

reaction, barrier, reaction energy (kcal/mol)
O=C1CNC1Cl.O=C1N[SiH2]1 -> O[C@]1(OC2=N[SiH2]2)CN[C@@H]1Cl | 16.5 ± 0.7 | -2.1 ± 0.7
O=C1CNC1Cl.O=C1N[SiH2]1 -> O=C1[SiH2]N1[C@]1(O)CN[C@H]1Cl | 45.0 ± 0.7 | -16.2 ± 0.7
O=C1CNC1Cl.O=C1N[SiH2]1 -> CNC(Cl)C(=O)OC1=N[SiH2]1 | 49.9 ± 0.7 | -17.4 ± 0.7
CON[C@@H]([C@@H](C)Cl)[C@H](C)F -> CO.C[C@@H](Cl)C(=N)[C@H](C)F | 58.6 ± 0.7 | -21.6 ± 0.7
CS[C@H]1[C@@H](O)C=NC[C@@H]1F -> C=N/C=C/O.CS/C=C/F | 66.9 ± 0.7 | +45.5 ± 0.7
CS[C@H]1[C@@H](O)C=NC[C@@H]1F -> CS[C@H]1C=CN=C[C@@H]1F.O | 73.6 ± 0.7 | +13.3 ± 0.7
CS[C@H]1[C@@H](O)C=NC[C@@H]1F -> CS[C@H]1[C@H]2O[C@H]2NC[C@@H]1F | 74.1 ± 0.7 | +13.8 ± 0.7
CS[C@H]1[C@@H](O)C=NC[C@@H]1F -> CSCC(F)C/N=C\C=O | 92.3 ± 0.7 | +16.6 ± 0.7
CS[C@H]1[C@@H](O)C=NC[C@@H]1F -> C=NC[C@H](F)[C@H](C=O)SC | 97.4 ± 0.7 | +13.9 ± 0.7
S[C@H]1[C@H]2CO[C@@H]1C2 -> S=CC1CCCO1 | 67.0 ± 0.5 | -11.0 ± 0.5
S[C@H]1[C@H]2CO[C@@H]1C2 -> OC[C@H]1C=C[C@H]1S | 78.5 ± 0.5 | +5.0 ± 0.5
S[C@H]1[C@H]2CO[C@@H]1C2 -> SCC1C=[O+][CH-]C1 | 81.5 ± 2.1 | +35.4 ± 0.5
S[C@H]1[C@H]2CO[C@@H]1C2 -> S/C=C1/CC=CO1.[H][H] | 90.7 ± 2.1 | +17.6 ± 0.5
CCCCC(=C=CO)O[SiH3] -> CCCCC#CC=O.O[SiH3] | 46.1 ± 0.7 | +9.2 ± 0.7
CCCCC(=C=CO)O[SiH3] -> CCCCC#CCO.O=[SiH2] | 55.0 ± 0.7 | +32.2 ± 0.7
CCCCC(=C=CO)O[SiH3] -> C=CCC.OCC#CO[SiH3] | 65.0 ± 0.7 | +39.7 ± 0.7
CCCCC(=C=CO)O[SiH3] -> CCCC=C=C=CO.O[SiH3] | 76.1 ± 0.7 | +23.5 ± 0.7
CCCCC(=C=CO)O[SiH3] -> CCCC.O=CC#CO[SiH3] | 85.8 ± 0.7 | +26.2 ± 0.7
CC1=[PH]2NC12OCCO -> CC(=P)C(=N)OCCO | 25.3 ± 0.6 | -7.0 ± 0.6
CC1=[PH]2NC12OCCO -> CC1PNC12OCCO2 | 36.3 ± 0.7 | -17.6 ± 0.6
CC1=[PH]2NC12OCCO -> CC1[P-][NH+]=C1OCCO | 37.2 ± 0.6 | +18.6 ± 0.6
CC1=[PH]2NC12OCCO -> C=CO.CC1=[PH]2NC12O | 69.3 ± 0.6 | +11.3 ± 0.6
CC1=[PH]2NC12OCCO -> CC1[PH]2=NC12OCCO | 75.5 ± 0.6 | -13.5 ± 0.6
N#CC#CC#CC1N2ON12 -> N#CC#CC#C/C=N/N=O | 21.1 ± 2.1 | -55.2 ± 0.7
CC1(Cl)C=CCN=C1 -> Cc1cccnc1.Cl | 29.2 ± 0.6 | -15.1 ± 0.6
CC1(Cl)C=CCN=C1 -> CC1=CC(Cl)CN=C1 | 42.0 ± 0.6 | -1.5 ± 0.6
CC1(Cl)C=CCN=C1 -> C.Clc1cccnc1 | 65.9 ± 0.6 | -10.0 ± 0.6